Computed barriers and reaction energies (gas phase, no zero-point energy; products apart; machine-learned potential, ±0.6 kcal/mol)

reactant: C/C(=N/C(C)=[CH:1]/C)[SH:2]
product: CC(/N=C(/C)[CH2:1]C)=[S:2]
bonds: broken S2–H3; formed C1–H3
barrier: 21.7 kcal/mol
reaction energy: -5.2 kcal/mol

reactant: C/C(=[N:3]/[C:2](C)=[CH:1]/C)[SH:4]
product: CC([N:3]1[C@H:1](C)[C@@H:2]1C)=[S:4]
bonds: broken S4–H5; formed C1–N3, C2–H5
barrier: 48.5 kcal/mol
reaction energy: 9.4 kcal/mol

reactant: C/C=C(C)/[N:1]=C(\S)[CH3:2]
product: C/C=C(\C)[NH:1]C(S)=[CH2:2]
bonds: broken C2–H3; formed N1–H3
barrier: 66.8 kcal/mol
reaction energy: 10.1 kcal/mol

reactant: C/C=[C:1](/N=C(/C)[SH:3])[CH3:2]
product: CC=[C:1]=NC(C)=[S:3].[CH4:2]
bonds: broken C1–C2, S3–H4; formed C2–H4
barrier: 69.0 kcal/mol
reaction energy: 28.9 kcal/mol